Easiest reactions found, calculated (gas phase, no zero-point energy; reactants and products apart; from a machine-learned potential, ±0.4 kcal/mol)

COO.SCCl
1. CO.O=[SH]CCl; barrier 35.6 kcal/mol, ΔE -34.6 kcal/mol